Computed reactions, easiest found (gas phase, electronic energies; reactants and products apart; closed-shell steps only; machine-learned potential)

CC(=O)O.CC(=O)OCCCl

| product | reaction energy (kcal/mol) | barrier (kcal/mol) | kind |
|---|---|---|---|
| CC(=O)OC(C)(O)OCCCl | 2.9 ± 0.8 | 14.0 ± 0.8 | addition |
| CC(=O)OC(C)=O.OCCCl | 13.6 ± 0.8 | 44.4 ± 0.8 |  |
| C=C(O)OC(C)(O)OCCCl | 31.9 ± 0.8 | 46.2 ± 0.8 | addition |
| C=C(OCCCl)OC(C)(O)O | 29.6 ± 0.8 | 47.8 ± 0.8 | addition |
| CC(=O)Cl.CC(=O)OCCO | 14.3 ± 0.8 | 72.8 ± 0.8 |  |

CC(=O)C1=CCCB1

| product | reaction energy (kcal/mol) | barrier (kcal/mol) | kind |
|---|---|---|---|
| C=C(O)C1=CCCB1 | 9.6 ± 0.6 | 67.9 ± 0.6 | [1,3] hydrogen shift |
| C/C(O)=C1/[B+]CC[CH-]1 | 69.0 ± 2.1 | 78.6 ± 2.1 | [1,4] hydrogen shift |
| C/C(O)=C1/BCC=C1 | 5.0 ± 0.6 | 89.0 ± 0.6 | [1,5] hydrogen shift |
| CC1=C2CCC2BO1 | 3.7 ± 0.6 | 120.5 ± 2.1 |  |